Computed reactions, easiest found (gas phase, no zero-point energy; reactants and products apart; closed-shell steps only)

CN/C(O)=C/C=C(\C)C(O)O
* CN/C(O)=C/C=C(\C)C=O.O, barrier 42.0 ± 0.8 kcal/mol, ΔE = 4.0 ± 0.8 kcal/mol
CC(C)(C=O)C(=O)NC=S
* CC1(C)C(=O)N=CSC1O, barrier 44.5 ± 0.7 kcal/mol, ΔE = 4.6 ± 0.7 kcal/mol
* CC(C)=CO.O=C=NC=S, barrier 46.8 ± 0.7 kcal/mol, ΔE = 33.9 ± 0.7 kcal/mol
* CC(C)(C=O)/C(O)=N\C=S, barrier 48.5 ± 0.7 kcal/mol, ΔE = 19.1 ± 0.7 kcal/mol
* CC1(C)C(=O)N(C=S)C1O, barrier 51.7 ± 0.7 kcal/mol, ΔE = 4.7 ± 0.7 kcal/mol
* CC(C)C(=O)NC=S.[C-]#[O+], barrier 73.7 ± 0.7 kcal/mol, ΔE = -0.4 ± 0.7 kcal/mol
* C[C@@]1(C=O)C[C@]1(O)NC=S, barrier 74.2 ± 0.8 kcal/mol, ΔE = 25.2 ± 0.7 kcal/mol
* CC(C)C=O.O=C=NC=S, barrier 92.2 ± 0.7 kcal/mol, ΔE = 26.7 ± 0.7 kcal/mol
CC1=NC1(C)OC(F)F
* CC1=NC1C.O=C(F)F, barrier 48.9 ± 0.6 kcal/mol, ΔE = 5.7 ± 0.6 kcal/mol
* CC1=C(C)N1.O=C(F)F, barrier 57.8 ± 0.8 kcal/mol, ΔE = 36.2 ± 0.6 kcal/mol
C=C(CC(N)C(C)C)N=C=O
* C=C1CC(C(C)C)NC(=O)N1, barrier 55.9 ± 0.8 kcal/mol, ΔE = -24.6 ± 0.8 kcal/mol
* CC(C)[C@@H](N)[C@@H]1C/C1=N/C=O, barrier 72.0 ± 0.8 kcal/mol, ΔE = 37.3 ± 0.8 kcal/mol
* CC1=NC(=O)C[C@@H](C)[C@@H](N)C1, barrier 73.7 ± 0.8 kcal/mol, ΔE = -7.9 ± 0.8 kcal/mol
* CC1(C)C/C(=N\C=O)CC1N, barrier 86.5 ± 0.8 kcal/mol, ΔE = -3.7 ± 0.8 kcal/mol
C/C=N\C(F)/C=N\C
* C=C/N=C\C=N/C.F, barrier 52.9 ± 0.7 kcal/mol, ΔE = 13.5 ± 0.6 kcal/mol
OC=C=C(O)CO
* O=C/C=C(/O)CO, barrier 37.0 ± 0.3 kcal/mol, ΔE = -30.5 ± 0.3 kcal/mol
* O=C(/C=C\O)CO, barrier 37.0 ± 0.3 kcal/mol, ΔE = -39.9 ± 0.3 kcal/mol
* O=C(/C=C/O)CO, barrier 38.8 ± 0.3 kcal/mol, ΔE = -32.3 ± 0.3 kcal/mol
* C#CC(=O)CO.O, barrier 40.7 ± 0.4 kcal/mol, ΔE = 3.4 ± 0.3 kcal/mol
* O.O=CC#CCO, barrier 41.3 ± 0.3 kcal/mol, ΔE = 9.3 ± 0.3 kcal/mol
* O/C=C/C1(O)CO1, barrier 42.1 ± 0.3 kcal/mol, ΔE = -7.7 ± 0.3 kcal/mol
* C=O.OC#CCO, barrier 54.5 ± 0.3 kcal/mol, ΔE = 32.7 ± 0.3 kcal/mol
C=NC1=NC1.CC(N)CF
* CC(CF)[NH2+]C/N=C1/C[N-]1, barrier 6.4 ± 0.7 kcal/mol, ΔE = -1.8 ± 0.7 kcal/mol
* C=N[C-](N=C)[NH2+]C(C)CF, barrier 43.4 ± 0.7 kcal/mol, ΔE = 0.2 ± 0.7 kcal/mol
* C[C@@H](N)[C@@H](F)C/N=C1/CN1, barrier 54.8 ± 0.7 kcal/mol, ΔE = -27.4 ± 0.7 kcal/mol
CC(C)[C@@H]1C2=NNS[C@]21S
* CC(C)C(C#[N+][NH-])C(=S)S, barrier 6.5 ± 0.7 kcal/mol, ΔE = -21.2 ± 0.8 kcal/mol
* CC(C)/C=C(/N=N)C(=S)S, barrier 16.7 ± 0.8 kcal/mol, ΔE = -37.9 ± 0.8 kcal/mol
* CC(C)C1C(S)=C1/N=[NH+]\[S-], barrier 18.8 ± 0.7 kcal/mol, ΔE = -1.7 ± 0.8 kcal/mol
C/C=C(/CO)COC
* C=C(CC)CO.C=O, barrier 48.7 ± 0.4 kcal/mol, ΔE = 10.0 ± 0.3 kcal/mol
* C=CC(=C)CO.CO, barrier 65.2 ± 0.3 kcal/mol, ΔE = 15.1 ± 0.3 kcal/mol
* CCC(C=O)COC, barrier 69.6 ± 0.3 kcal/mol, ΔE = -10.0 ± 0.3 kcal/mol
* C=CC(=C)COC.O, barrier 85.8 ± 0.3 kcal/mol, ΔE = 10.4 ± 0.3 kcal/mol
* C/C=C\COC.C=O, barrier 88.7 ± 0.3 kcal/mol, ΔE = 22.1 ± 0.3 kcal/mol
C#CC(C)N1OS1.CC(C)(O)C=S
* CC(/C=C/OC(C)(C)C=S)N1OS1, barrier 70.7 ± 1.0 kcal/mol, ΔE = -27.8 ± 0.9 kcal/mol
* CC(/C=C\OC(C)(C)C=S)N1OS1, barrier 75.3 ± 0.9 kcal/mol, ΔE = -29.0 ± 0.9 kcal/mol
C=C(N=O)[C@@]12C[C@@H]1CC(=S)S2
* O=NC1=C2CC2CC(=S)SC1, barrier 48.6 ± 0.8 kcal/mol, ΔE = 18.5 ± 0.8 kcal/mol
* O=NC1=C2CC(CC(=S)S2)C1, barrier 67.9 ± 0.8 kcal/mol, ΔE = 8.8 ± 2.1 kcal/mol
* C=C(N=O)C1=CC1CC(=S)S, barrier 71.0 ± 0.8 kcal/mol, ΔE = 42.0 ± 0.8 kcal/mol
* C/C(N=O)=C1\CC=CC(=S)S1, barrier 72.0 ± 0.8 kcal/mol, ΔE = -12.4 ± 0.8 kcal/mol
C=CCSC=S
* C=CC.S=C=S, barrier 37.3 ± 0.5 kcal/mol, ΔE = -9.0 ± 0.4 kcal/mol
* C1=CSCSC1, barrier 53.4 ± 0.4 kcal/mol, ΔE = -13.7 ± 0.4 kcal/mol
* S=CSC1CC1, barrier 55.3 ± 0.4 kcal/mol, ΔE = 3.5 ± 0.4 kcal/mol
* C=C=C.S=CS, barrier 58.0 ± 0.5 kcal/mol, ΔE = 34.2 ± 0.4 kcal/mol